Calculated reactions, lowest barriers found (gas phase, no zero-point energy; reactants and products apart; ±0.03 eV)

reaction, barrier, reaction energy (eV)
C=C(C)OCS.CCCC(F)P >> CCCC(F)PC(C)(C)OCS  2.10  -0.81
C=C(C)OCS.CCCC(F)P >> CCC[C@@H](P)C[C@](C)(F)OCS  3.16  -1.21
NC(S)=C=NC1CC1=O >> NC(=S)/C=N/C1CC1=O  1.16  -1.52
NC(S)=C=NC1CC1=O >> [NH3+]C([S-])=C=NC1CC1=O  1.48  0.92
NC(S)=C=NC1CC1=O >> N#CC(N)S.O=C1C=C1  1.54  -0.09